[R]CC#N with cyanomethanide (addition): calculated barriers for 7 substituents R (electronic energies, gas phase; relative to the pair in contact; lowest routes found; ±3 kJ/mol)

R = propynyl: CC#CCC#N.[CH2-]C#N → CC#CC/[C-]=N\CC#N

barrier, kJ/mol
N#CCOc1ccccc1.[CH2-]C#N → N#CC/N=[C-]\COc1ccccc1: 147
CC#CCC#N.[CH2-]C#N → CC#CC/[C-]=N\CC#N: 158
COCCC#N.[CH2-]C#N → COCC/[C-]=N\CC#N: 166
C=CCCC#N.[CH2-]C#N → C=CCC/[C-]=N\CC#N: 166
C=CCC#N.[CH2-]C#N → C=CC/[C-]=N\CC#N: 167
C#CCCC#N.[CH2-]C#N → C#CCC/[C-]=N\CC#N: 168
CCC#N.[CH2-]C#N → CC/[C-]=N\CC#N: 168